Isomers by computed energy, kJ/mol (electronic energies, gas phase; best shapes found; ±3 kJ/mol)

| isomer | energy |
|---|---|
| CC1CCCCP1(C)=O | 0 |
| C=CCC(C)P(C)(C)=O | 85 |
| C=P1(C)OCCCC1C | 192 |
| CC1C=CCP1(C)(C)O | 224 |
| C=C1CC(C)[PH](C)(C)O1 | 238 |
| C=CCC(C)P(=C)(C)O | 238 |
| C=CCOP(C)(C)=CC | 292 |

| isomer | energy |
|---|---|
| FC1N=CCOSO1 | 0 |
| FOC1COSC=N1 | 273 |
| FOC1N=CCOS1 | 302 |